Calculated reactions, lowest barriers found (electronic energies, gas phase; products apart; ±0.6 kcal/mol)

Reactant: CC(Cl)(Cl)/C(C=S)=C\O
Product: C/C(Cl)=C(\C=O)C=S.Cl
Barrier: 19 kcal/mol
Reaction energy: +7 kcal/mol

Reactant: CC(Cl)(Cl)/C(C=S)=C\O
Product: CC(Cl)(Cl)C1=CSC1O
Barrier: 22 kcal/mol
Reaction energy: +3 kcal/mol

Reactant: CC(Cl)(Cl)/C(C=S)=C\O
Product: C.O=CC(C=S)=C(Cl)Cl
Barrier: 71 kcal/mol
Reaction energy: +19 kcal/mol

Reactant: CC(Cl)(Cl)/C(C=S)=C\O
Product: C=C(Cl)Cl.OC=C=CS
Barrier: 77 kcal/mol
Reaction energy: +46 kcal/mol